Isomers, calculated energies in eV (gas phase, electronic energies; best shapes found; ±0.02 eV)

| isomer | energy |
|---|---|
| C=C(Cl)C(=C)SC=O | 0.00 |
| O=CSC1=C(Cl)CC1 | 0.18 |
| O=CC1(Cl)CCC1=S | 0.19 |
| S=COC1=C(Cl)CC1 | 0.76 |